Calculated reaction energies (gas phase, electronic energies; reactants and products apart; machine-learned potential, ±1.8 kJ/mol)

# C=CC(C)CN
1. C/C=C/C.C=N; energy change 86 kJ/mol
2. C=CC(=C)C.N; energy change 39 kJ/mol  (loss of ammonia)
3. C[C@H]1CN[C@@H]1C; energy change 24 kJ/mol
4. CC1CCNC1; energy change -40 kJ/mol
5. C=CCC.C=N; energy change 97 kJ/mol

# C=CCC=C.[SiH4]
1. C=CCCC[SiH3]; energy change -128 kJ/mol  (addition)
2. C=CCC(C)[SiH3]; energy change -124 kJ/mol  (addition)
3. [SiH3]C1CCCC1; energy change -190 kJ/mol
4. C=CC([SiH3])C=C.[H][H]; energy change 24 kJ/mol